Calculated relative energies of isomers, kcal/mol (gas phase, no zero-point energy; best shapes found; ±0.6 kcal/mol)

| isomer | energy |
|---|---|
| C[C@H]1CCC(C)(C)[C@@H]1Cl | 0.0 |
| C/C=C(\Cl)C(C)(C)CC | 16.0 |
| CCC1(Cl)CCC1(C)C | 17.6 |